Calculated reactions, lowest barriers found (gas phase, no zero-point energy; relative to separate molecules; products in contact; from a machine-learned potential, ±0.6 kcal/mol)

# C=CCBr.[CH2-][S+](C)C
  C=CCC[S+](C)C.[Br-]   Ea = 15.6 kcal/mol; ΔE = -41.2 kcal/mol